Calculated reaction path (electronic energies, gas phase; machine-learned potential, ±0.06 eV)

C/C=C(\S)C(C)(F)/C=C/C → C[C@H]1C[C@](C)(F)C(=S)[C@H]1C

Start (Å)
C -0.443 2.554 2.172
C -0.251 1.379 1.269
C -1.131 0.991 0.347
C -0.985 -0.228 -0.526
C -1.590 -0.006 -1.901
F -1.769 -1.231 0.074
C 0.438 -0.745 -0.605
S 1.618 0.257 -1.462
C 0.791 -1.951 -0.146
C 2.164 -2.537 -0.215
H -0.437 2.238 3.215
H -1.386 3.058 1.970
H 0.368 3.273 2.052
H 0.667 0.811 1.387
H -2.059 1.540 0.220
H -2.634 0.280 -1.787
H -1.531 -0.927 -2.477
H -1.061 0.778 -2.437
H 1.089 1.437 -1.121
H 0.007 -2.554 0.290
H 2.925 -1.764 -0.298
H 2.369 -3.135 0.672
H 2.266 -3.197 -1.079

Saddle point (Å), 1.95 eV above the start
C -0.312 2.059 2.349
C -0.539 0.916 1.434
C -0.858 1.115 0.038
C -0.969 -0.207 -0.736
C -1.761 -0.073 -2.016
F -1.638 -1.146 0.057
C 0.475 -0.625 -0.917
S 1.380 0.484 -1.857
C 0.999 -1.671 -0.228
C 2.439 -2.048 -0.199
H -0.628 1.831 3.366
H -0.827 2.956 2.006
H 0.757 2.296 2.394
H -0.280 -0.081 1.767
H -1.689 1.810 -0.113
H -2.783 0.212 -1.774
H -1.772 -1.023 -2.547
H -1.314 0.682 -2.656
H 0.026 1.605 -0.499
H 0.301 -2.299 0.314
H 3.056 -1.258 -0.618
H 2.752 -2.257 0.824
H 2.610 -2.958 -0.777

Product (Å), -0.80 eV from the start
C 0.655 1.373 1.545
C -0.249 0.207 1.166
C -1.298 0.645 0.110
C -1.100 -0.235 -1.117
C -1.500 0.361 -2.436
F -1.866 -1.403 -0.928
C 0.348 -0.690 -0.966
S 1.457 -0.740 -2.135
C 0.525 -0.967 0.504
C 1.947 -1.202 0.965
H 1.365 1.101 2.323
H 0.055 2.207 1.912
H 1.219 1.725 0.679
H -0.747 -0.156 2.065
H -2.326 0.553 0.457
H -2.551 0.643 -2.401
H -1.345 -0.360 -3.234
H -0.901 1.244 -2.648
H -1.132 1.686 -0.172
H -0.063 -1.873 0.686
H 2.584 -0.348 0.741
H 1.974 -1.383 2.039
H 2.370 -2.066 0.458

Bond lengths, start to saddle to product (Å; atoms in order): S8–H19 1.34, 2.22, 4.06; C2–C9 3.76, 3.44, 1.55; C3–H19 2.70, 1.15, 1.09